Computed reactant, transition state and product (electronic energies, gas phase; ±0.6 kcal/mol)

C#CCC(CO)CC(F)(F)F → C=C1CC(CC(F)(F)F)CO1

Reactant (Å):
C -1.03 -0.78 0.27
C -0.29 0.56 0.30
C 0.25 0.95 -1.07
O 1.12 2.07 -1.00
C -2.25 -0.82 -0.61
F -3.08 0.20 -0.36
F -1.95 -0.77 -1.91
F -2.94 -1.95 -0.42
C 0.85 0.48 1.34
C 1.94 -0.39 0.91
C 2.83 -1.10 0.51
H -1.38 -1.03 1.27
H -0.36 -1.58 -0.06
H -0.97 1.33 0.64
H -0.57 1.24 -1.72
H 0.76 0.10 -1.53
H 1.99 1.75 -0.78
H 0.45 0.13 2.29
H 1.24 1.49 1.50
H 3.62 -1.72 0.18

Transition state (Å), 58.3 kcal/mol above it:
C -1.35 -0.70 0.36
C -0.30 0.39 0.26
C 0.38 0.51 -1.11
O 1.59 1.21 -0.79
C -2.60 -0.40 -0.43
F -3.17 0.75 -0.04
F -2.35 -0.29 -1.74
F -3.51 -1.37 -0.28
C 0.87 0.17 1.26
C 2.12 0.35 0.46
C 3.30 -0.04 0.04
H -1.67 -0.82 1.39
H -0.96 -1.65 0.01
H -0.75 1.36 0.49
H -0.19 1.08 -1.83
H 0.63 -0.47 -1.52
H 2.57 0.78 -1.14
H 0.86 -0.84 1.67
H 0.81 0.87 2.09
H 3.96 -0.67 0.61

Product (Å), at -27.9 kcal/mol:
C -1.48 -0.69 0.38
C -0.28 0.21 0.15
C 0.20 0.30 -1.30
O 1.58 0.68 -1.21
C -2.76 -0.15 -0.20
F -3.06 1.05 0.30
F -2.69 -0.01 -1.53
F -3.79 -0.96 0.06
C 0.99 -0.30 0.84
C 2.07 0.35 0.03
C 3.33 0.62 0.38
H -1.65 -0.83 1.44
H -1.32 -1.67 -0.07
H -0.50 1.21 0.51
H -0.31 1.05 -1.89
H 0.13 -0.67 -1.80
H 4.01 1.09 -0.31
H 1.05 -1.39 0.74
H 1.05 -0.04 1.89
H 3.67 0.36 1.36

Bond lengths, start to saddle to product (Å; atoms in order): O4–H17 0.96, 1.12, 2.62; O4–C10 3.23, 1.61, 1.37; C11–H17 3.24, 1.61, 1.08


CC(Cl)CO → C=CCO.Cl (loss of hydrogen chloride)

Reactant (Å):
C 0.70 1.34 -0.19
C -0.45 0.35 -0.11
C -0.03 -0.98 0.48
O -1.10 -1.88 0.62
Cl -1.11 0.05 -1.76
H 0.37 2.27 -0.64
H 1.51 0.93 -0.79
H 1.07 1.55 0.81
H -1.28 0.76 0.45
H 0.78 -1.40 -0.14
H 0.36 -0.80 1.48
H -1.48 -2.01 -0.25

Transition state (Å), 54.1 kcal/mol above it:
C 0.75 1.32 -0.12
C -0.33 0.51 0.24
C -0.18 -0.85 0.81
O -1.22 -1.71 0.50
Cl -0.51 -0.47 -2.23
H 0.58 2.38 -0.27
H 0.49 0.77 -1.19
H 1.74 1.00 0.15
H -1.34 0.87 0.10
H 0.81 -1.24 0.54
H -0.18 -0.69 1.89
H -1.26 -1.72 -0.47

Product (Å), at 19.4 kcal/mol:
C 0.70 1.41 0.04
C -0.30 0.68 0.52
C -0.15 -0.74 0.99
O -1.15 -1.59 0.45
Cl -0.22 -0.75 -2.78
H 0.56 2.44 -0.27
H -0.04 0.17 -1.90
H 1.70 0.99 -0.05
H -1.30 1.10 0.61
H 0.85 -1.10 0.77
H -0.29 -0.78 2.07
H -1.01 -1.64 -0.50

Changing bonds at start, saddle and product (Å; atoms numbered as listed): C1–H7 1.09, 1.23, 2.41; C2–Cl5 1.80, 2.66, 3.60; Cl5–H7 2.93, 1.90, 1.29


C=C(C#N)CCCO → C=C(C)C#N.C=CO

Reactant (Å):
C 1.41 -1.62 -0.54
C 0.53 -0.71 -0.97
C 0.92 0.23 -1.98
N 1.20 1.00 -2.80
C -0.89 -0.60 -0.47
C -1.22 0.73 0.23
C -0.48 0.93 1.54
O 0.88 1.27 1.39
H 1.12 -2.34 0.22
H 2.41 -1.67 -0.93
H -1.09 -1.43 0.20
H -1.56 -0.71 -1.33
H -1.00 1.57 -0.43
H -2.29 0.75 0.42
H -0.93 1.76 2.08
H -0.59 0.04 2.17
H 1.34 0.53 0.99

Transition state (Å), 50.5 kcal/mol above it:
C 1.02 -1.34 0.36
C 0.41 -0.90 -0.87
C 1.10 -0.01 -1.73
N 1.62 0.77 -2.42
C -1.02 -0.67 -0.73
C -1.25 0.65 0.24
C -0.22 0.94 1.23
O 0.85 1.68 0.87
H 0.61 -2.27 0.74
H 2.11 -1.31 0.40
H -1.50 -1.50 -0.22
H -1.55 -0.45 -1.65
H -1.32 1.48 -0.47
H -2.21 0.51 0.73
H -0.43 0.98 2.29
H 0.60 -0.55 1.14
H 0.92 1.72 -0.10

Product (Å), at 12.3 kcal/mol:
C 1.02 -1.62 0.42
C 0.29 -1.33 -0.86
C 0.60 -0.07 -1.48
N 0.88 0.97 -1.92
C -0.62 -2.13 -1.43
C -1.42 2.05 0.59
C -0.38 1.92 1.41
O 0.93 1.90 1.05
H 0.74 -2.60 0.79
H 2.10 -1.60 0.25
H -0.87 -3.07 -0.97
H -1.11 -1.86 -2.34
H -1.29 2.16 -0.48
H -2.41 2.05 1.00
H -0.49 1.82 2.48
H 0.79 -0.86 1.17
H 1.00 1.98 0.09

Changing bonds at start, saddle and product (Å; atoms numbered as listed): C5–C6 1.53, 1.65, 4.71; C7–H16 1.10, 1.70, 3.03; C1–H16 3.75, 1.19, 1.09